Isomers by computed energy, eV (gas phase, electronic energies; best shapes found; ±0.04 eV)

| isomer | energy |
|---|---|
| C=C(CN)C(=C)CC(C)F | 0.00 |
| C=C1CN[C@@]1(C)C[C@H](C)F | 0.33 |
| C[C@H](F)C[C@]1(C)N2C[C@@]21C | 1.08 |

| isomer | energy |
|---|---|
| C/[O+]=C(/C=C/CC#N)OC(C)=O | 0.00 |
| COC(=O)C(/C=C\C#N)C(C)=[OH+] | 0.22 |
| C=C(O)OC(/C=C/CC#N)=[O+]\C | 0.83 |
| COC(=C=CCC#N)OC(C)=[OH+] | 1.36 |